Calculated reactions and barriers (gas phase, no zero-point energy; reactants and products apart; ±0.7 kcal/mol)

reactant: CC1(/[N:1]=[CH:2]/N)CN[CH2:3]C1=[S:4]
product: C[C@@]12CN[CH:3]=C1[S:4][C@H:2](N)[NH:1]2
bonds: broken C3-H5; formed N1-H5, C2-S4
reaction energy: -0.4 kcal/mol
barrier: 44.2 kcal/mol

reactant: C[C:1]1(/[N:2]=[CH:3]/N)CNCC1=[S:4]
product: C[C:1]1=C([SH:4])CNC1.N[C:3]#[N:2]
bonds: broken C1-N2, C3-H5; formed S4-H5
reaction energy: 15.1 kcal/mol
barrier: 44.3 kcal/mol

reactant: CC1(/[N:1]=C/[NH2:2])CNCC1=S
product: CC1([NH:1]C=[NH:2])CNCC1=S
bonds: broken N2-H3; formed N1-H3
reaction energy: 0.4 kcal/mol
barrier: 46.9 kcal/mol

reactant: C[C:1]1(/N=[CH:2]/N)C(=S)C[NH:4][CH2:3]1
product: C/[C:1](=N/[CH2:2]N)C(=S)C[N:4]=[CH2:3]
bonds: broken C1-C3, N4-H5; formed C2-H5
reaction energy: 26.9 kcal/mol
barrier: 63.5 kcal/mol

reactant: FC1=C[C:2]#S#[C:3]1.S[C@@H]1O[C@@H]1[NH2:1]
product: FC1=C[C@@:2]2([NH:1][C@H]3O[C@H]3S)S[C@@H:3]12
bonds: broken N1-H4; formed N1-C2, H4-C3, C2-C3
reaction energy: -54.8 kcal/mol
barrier: 51.5 kcal/mol